Lowest calculated barriers found (gas phase, electronic energies; products apart; from a machine-learned potential, ±0.7 kcal/mol)

From C=CC(OC=N)OC(C)=O

| product | reaction energy (kcal/mol) | barrier (kcal/mol) | kind |
|---|---|---|---|
| CC(=O)O/C=C/CNC=O | -13 | 39 | [3,3] sigmatropic shift |
| CC(=O)OC/C=C\OC=N | +3 | 45 | [3,3] sigmatropic shift |
| CC(=O)OC/C=C/OC=N | +5 | 46 | [3,3] sigmatropic shift |
| C/C=C/OC(C)=O.N=C=O | -8 | 51 | loss of isocyanic acid |
| C=CC(OC=N)OC(=C)O | +26 | 74 | [1,3] hydrogen shift |
| C=C1OCCC(OC=N)O1 | +16 | 74 |  |

From C=CC(OC=N)C(F)(F)F

| product | reaction energy (kcal/mol) | barrier (kcal/mol) | kind |
|---|---|---|---|
| O=CNC/C=C/C(F)(F)F | -18 | 41 | [3,3] sigmatropic shift |
| C/C=C/C(F)(F)F.N=C=O | -13 | 55 | loss of isocyanic acid |
| C/C=C\C(F)(F)F.N=C=O | -11 | 58 | loss of isocyanic acid |
| C#N.C=CC(O)C(F)(F)F | +11 | 66 | loss of hydrogen cyanide |
| C=C=CC(F)(F)F.NC=O | +13 | 70 |  |
| C=CC(NC=O)C(F)(F)F | -17 | 71 | [1,3] shift of a group |
| C[C@H]1N=CO[C@@H]1C(F)(F)F | -19 | 77 |  |

From C=CC(OC=N)c1cccs1

| product | reaction energy (kcal/mol) | barrier (kcal/mol) | kind |
|---|---|---|---|
| O=CNC/C=C/c1cccs1 | -20 | 35 | [3,3] sigmatropic shift |
| C=C/C=C1\SC=CC1NC=O | -3 | 39 | [3,3] sigmatropic shift |
| C/C=C/c1cccs1.N=C=O | -14 | 46 | loss of isocyanic acid |
| C=C=Cc1cccs1.NC=O | +11 | 54 |  |
| C=CC1=C2SC=CC2NCO1 | +11 | 73 |  |
| C=C/C(OC=N)=C1/C=CCS1 | +11 | 95 | [1,5] hydrogen shift |

From C=CC(OC=N)c1ccccc1

| product | reaction energy (kcal/mol) | barrier (kcal/mol) | kind |
|---|---|---|---|
| O=CNC/C=C/c1ccccc1 | -19 | 40 | [3,3] sigmatropic shift |
| C=C/C=C1/C=CC=CC1.N=C=O | +16 | 65 | loss of isocyanic acid |
| C#N.C=CC(O)c1ccccc1 | +13 | 66 | loss of hydrogen cyanide |
| C=C[C@H]1OC=N[C@@]12C=CC=CC2 | +19 | 90 |  |
| C1=NCCC(c2ccccc2)O1 | -16 | 99 |  |